Calculated reactions (gas phase, no zero-point energy; ±2 kJ/mol)

**CO[C@H]1[SiH2]CC[Si@@H]1S**

| product | barrier (kJ/mol) |
|---|---|
| CC[SiH2]C(OC)[SiH]=S | 209 |
| CO[Si@H]1CC[Si@H](S)C1 | 233 |
| COC[SiH]1CC[SiH2]S1 | 241 |
| C[OH+][C@H]1[SiH-]CC[Si@@H]1S | 267 |
| COC1[SiH]=CC[SiH2]1.S | 330 |